Computed reactions and barriers (electronic energies, gas phase; reactants and products apart)

reactant: CC1=C[C:1](N)([OH:2])[O:3]C1
product: C/C(=C/[C:1](N)=[O:2])C[OH:3]
bonds: broken C1–O3, O2–H4; formed O3–H4
reaction energy: -9.3 ± 0.6 kcal/mol
barrier: 31.6 ± 0.6 kcal/mol

reactant: CC1=C[C:1]([NH2:2])([OH:3])OC1
product: CC1=C[C:1](=[O:3])OC1.[NH3:2]
bonds: broken C1–N2, O3–H4; formed N2–H4
reaction energy: -6.0 ± 0.6 kcal/mol
barrier: 39.5 ± 0.6 kcal/mol

reactant: CC1=C[C:1]([NH2:2])([OH:3])OC1
product: CC1=C[C:1](=[NH:2])OC1.[OH2:3]
bonds: broken C1–O3, N2–H4; formed O3–H4
reaction energy: 4.5 ± 0.6 kcal/mol
barrier: 43.2 ± 0.6 kcal/mol

reactant: CC1=C[C:1](O)([NH2:2])[O:3]C1
product: C/C(=C/[C:1](O)=[NH:2])C[OH:3]
bonds: broken C1–O3, N2–H4; formed O3–H4
reaction energy: 4.8 ± 0.6 kcal/mol
barrier: 44.9 ± 0.6 kcal/mol

reactant: CC1=[CH:1][C:2](N)([OH:3])OC1
product: CC(CO[C:2](N)=[O:3])=[CH2:1]
bonds: broken C1–C2, O3–H4; formed C1–H4
reaction energy: -12.8 ± 0.6 kcal/mol
barrier: 67.8 ± 0.6 kcal/mol

reactant: C[C:1]1=[CH:2]C(N)([OH:3])OC1
product: C[C@H:1]1CO[C@@]2(N)[C@@H:2]1[O:3]2
bonds: broken O3–H4; formed C1–H4, C2–O3
reaction energy: 17.0 ± 0.6 kcal/mol
barrier: 74.8 ± 0.6 kcal/mol

* * *

reactant: CNCC(C)=[C:1]=CN(C)[OH:2]
product: CNC/C(C)=[CH:1]/C=[N+](/C)[O-:2]
bonds: broken O2–H3; formed C1–H3
reaction energy: -24.0 ± 0.7 kcal/mol
barrier: 21.3 ± 0.7 kcal/mol

reactant: CNCC(C)=C=C[N:1]([CH3:2])[OH:3]
product: CNCC(C)=C=C[N:1]=[CH2:2].[OH2:3]
bonds: broken N1–O3, C2–H4; formed O3–H4
reaction energy: -23.1 ± 0.7 kcal/mol
barrier: 57.0 ± 2.1 kcal/mol

* * *

reactant: NO[C:1](N)=[C:2]=O.OC/[N:3]=N\[CH2:4]Br
product: NO[CH:1](N)[C:2](=O)[N:3](CO)/N=[CH:4]/Br
bonds: broken C4–H5; formed C1–H5, C2–N3
reaction energy: -62.1 ± 0.8 kcal/mol
barrier: 34.5 ± 0.9 kcal/mol

* * *

reactant: C[C:3]#C[N:4]1C[NH:5]1.N#CC[C:2]#[N:1]
product: C[C:3]1=C=[N:4]C[NH:5][C:2](CC#N)=[N:1]1
bonds: broken N4–N5; formed N1–C3, C2–N5
reaction energy: -62.3 ± 0.8 kcal/mol
barrier: 24.8 ± 0.8 kcal/mol

* * *

reactant: C[NH:1][O:2]C(N)=[S:3].N=[C:4]=[CH:5]COF
product: C[NH:1][C:4](=N)[CH:5](COF)[S:3]C(N)=[O:2]
bonds: broken N1–O2; formed N1–C4, S3–C5
reaction energy: -84.2 ± 0.8 kcal/mol
barrier: 33.8 ± 2.2 kcal/mol

* * *

reactant: CCC(SC)[NH2:1].NN[C:2](=O)[F:3]
product: CCC(SC)[NH:1][C:2](=O)NN.[FH:3]
bonds: broken N1–H4, C2–F3; formed N1–C2, H4–F3
reaction energy: -9.2 ± 0.8 kcal/mol
barrier: 24.1 ± 0.8 kcal/mol

reactant: CCC(SC)[NH2:1].N[NH:2][C:3](=O)F
product: CCC(SC)[NH:1][C:3](=O)F.N[NH2:2]
bonds: broken N1–H4, N2–C3; formed N1–C3, H4–N2
reaction energy: 1.5 ± 0.8 kcal/mol
barrier: 40.8 ± 0.8 kcal/mol

reactant: CC[CH:1](N)SC.NN[C:2](F)=[O:3]
product: CC[C@@:1](N)(SC)[C@@:2](F)(NN)[OH:3]
bonds: broken C1–H4; formed C1–C2, H4–O3
reaction energy: -0.6 ± 0.8 kcal/mol
barrier: 79.6 ± 0.8 kcal/mol

reactant: CSC(N)C[CH3:1].NN[C:2](F)=[O:3]
product: CS[C@H](N)C[CH2:1][C@@:2](F)(NN)[OH:3]
bonds: broken C1–H4; formed C1–C2, H4–O3
reaction energy: -1.5 ± 0.8 kcal/mol
barrier: 83.9 ± 0.8 kcal/mol